Computed reactions, easiest found (electronic energies, gas phase; reactants and products apart; closed-shell steps only; from a machine-learned potential)

{
 "reactant": "O.SCCl",
 "reactions_kj_mol": [
  {
   "product": "OCCl.S",
   "barrier": 319,
   "reaction_energy": 21,
   "error": 8
  }
 ]
}

{
 "reactant": "C=CC=C.CC(=O)CS",
 "reactions_kj_mol": [
  {
   "product": "C=CC(C)OC(=C)CS",
   "barrier": 179,
   "reaction_energy": -9,
   "error": 3,
   "type": "addition"
  },
  {
   "product": "C=CCCO/C(C)=C/S",
   "barrier": 189,
   "reaction_energy": -11,
   "error": 3,
   "type": "addition"
  },
  {
   "product": "C=CC(C)CC(=O)CS",
   "barrier": 222,
   "reaction_energy": -87,
   "error": 9,
   "type": "addition"
  }
 ]
}

{
 "reactant": "OCS.c1cc[nH]c1",
 "reactions_kj_mol": [
  {
   "product": "OCSC1C=CCN1",
   "barrier": 148,
   "reaction_energy": 13,
   "error": 2,
   "type": "addition"
  },
  {
   "product": "OCSC1CC=CN1",
   "barrier": 183,
   "reaction_energy": 5,
   "error": 2,
   "type": "addition"
  },
  {
   "product": "OCSC1C=CNC1",
   "barrier": 193,
   "reaction_energy": 9,
   "error": 2,
   "type": "addition"
  },
  {
   "product": "C1=CN=CC1.C=O.S",
   "barrier": 200,
   "reaction_energy": 138,
   "error": 2,
   "type": "loss of hydrogen sulfide"
  },
  {
   "product": "SCOC1CC=CN1",
   "barrier": 212,
   "reaction_energy": 20,
   "error": 2,
   "type": "addition"
  },
  {
   "product": "SCOC1C=CCN1",
   "barrier": 220,
   "reaction_energy": 40,
   "error": 2,
   "type": "addition"
  },
  {
   "product": "SCOC1C=CNC1",
   "barrier": 226,
   "reaction_energy": 40,
   "error": 2,
   "type": "addition"
  }
 ]
}

{
 "reactant": "CC(=O)CCS.CO",
 "reactions_kj_mol": [
  {
   "product": "COC(C)(O)CCS",
   "barrier": 154,
   "reaction_energy": -45,
   "error": 2,
   "type": "addition"
  },
  {
   "product": "CCS.COC(C)=O",
   "barrier": 280,
   "reaction_energy": -53,
   "error": 2
  }
 ]
}

{
 "reactant": "C=C(F)C(C)(C)NCOC",
 "reactions_kj_mol": [
  {
   "product": "C=C(F)C(C)(C)NC.C=O",
   "barrier": 289,
   "reaction_energy": 50,
   "error": 3,
   "type": "loss of formaldehyde"
  },
  {
   "product": "C.C=C(F)/C(C)=N\\COC",
   "barrier": 438,
   "reaction_energy": 65,
   "error": 3,
   "type": "loss of methane"
  }
 ]
}

{
 "reactant": "C#CCN=[N+]=[N-].P",
 "reactions_kj_mol": [
  {
   "product": "C#CCN/N=N\\P",
   "barrier": 137,
   "reaction_energy": -35,
   "error": 2,
   "type": "addition"
  },
  {
   "product": "C#CCN(P)N=N",
   "barrier": 150,
   "reaction_energy": -67,
   "error": 2,
   "type": "addition"
  }
 ]
}